Calculated reactions, lowest barriers found (electronic energies, gas phase; products apart)

Reactions of CC/C(=C/C(=N)N)COC
* C=C(CC)CC(=N)N.C=O, ΔE 46 ± 3 kJ/mol; barrier 227 ± 3 kJ/mol
* CC/C(=C/C#N)COC.N, ΔE 34 ± 3 kJ/mol; barrier 276 ± 3 kJ/mol
* COCC1(C=C(N)N)CC1, ΔE 59 ± 3 kJ/mol; barrier 278 ± 3 kJ/mol
* C=C(CC)COC.N#CN, ΔE 88 ± 3 kJ/mol; barrier 325 ± 9 kJ/mol